Addition, calculated (electronic energies, gas phase; relative to separate molecules; closed-shell steps only; machine-learned potential)

reaction energy, barrier in kJ/mol
C=CCBr.c1cc[nH]c1 | Br/C=C/CC1C=CNC1 | 8 ± 3 | 204 ± 3
COC(=O)CBr.[SiH4] | COC(CBr)O[SiH3] | -111 ± 2 | 161 ± 2
C=[N+](C)[O-].COCBr | CN(O)CCOCBr | -89 ± 2 | 205 ± 2
C=CC(=C)OC.SCBr | C/C=C(\CC(S)Br)OC | -95 ± 3 | 224 ± 9
C=CO.NC(=O)CBr | NC(O)(CBr)CC=O | -33 ± 2 | 107 ± 2
CC(=O)O.O=C(O)CBr | CC(O)(O)O/C(O)=C/Br | 108 ± 3 | 186 ± 3
C=[N+](C)[O-].COc1ccc(CBr)cc1 | C=[N+]([O-])CC1(CBr)C=CC(OC)=CC1 | 30 ± 4 | 182 ± 4
C=CC(P)C#N.NC1=NC1Cl | N#CC(P)CCN1C(N)=C1Cl | 86 ± 3 | 192 ± 3
C=CC(=O)O.S=C/N=C1\CN1 | O=C(O)CCN(C=S)C1=NC1 | -137 ± 3 | 102 ± 3
C=CC(=C)C.CC(C)CBr | C=C[C@H](C)C[C@H](Br)C(C)C | -83 ± 3 | 359 ± 3
C1=CCC=C1.ClCCBr | Cl[C@H](CBr)[C@H]1C=CCC1 | -82 ± 3 | 223 ± 9
FCC#CBr.O=C(Cl)CO | O/C=C(\Cl)O/C(=C/Br)CF | -76 ± 3 | 153 ± 3
C=NSCN=S.NC1=CCC=N1 | C=NS/C=N/SC1(N)CCC=N1 | -163 ± 4 | 64 ± 4
C#CCCBr.c1ccoc1 | BrCC=C=CC1C=COC1 | -28 ± 3 | 181 ± 3
C=CO.CBr | OCCCBr | -90 ± 2 | 311 ± 8
CNSCN.PN=C=CS | CNS[C@H](N)[C@H](S)/C=N/P | -129 ± 3 | 180 ± 9
C=CC(=C)C.N#CCCBr | C=CC(=C)C/N=C/CCBr | 7 ± 3 | 203 ± 3
C=CC(=C)C.CS(=O)(=O)CBr | C/C=C(/C)CC(Br)S(C)(=O)=O | -101 ± 3 | 207 ± 3
C=C(C)/N=C\C.C=CSC1CO1 | C=CS[C@H]1O[C@H]1[C@H](C)N=C(C)C | -119 ± 4 | 227 ± 4
C=C1C=C(S)O1.S/C=N\CCCl | CC1=CC(S)(S/C=N\CCCl)O1 | -115 ± 4 | 156 ± 4
CC(=O)CBr.CO | COC(C)(O)CBr | -53 ± 2 | 129 ± 2
O=C(O)CCBr.c1ccoc1 | O/C(=C/CBr)OC1CC=CO1 | 90 ± 3 | 219 ± 3
C=CC=C.CCCBr | C=C[C@H](C)[C@@H](C)CBr | -87 ± 2 | 221 ± 9
BrCc1ccco1.[SiH4] | [SiH3]C1(CBr)C=CCO1 | -25 ± 2 | 157 ± 2
C#N.O=C(O)CCBr | C=NO/C(O)=C\CBr | 219 ± 2 | 289 ± 2